Calculated reactions, lowest barriers found (electronic energies, gas phase; relative to separate molecules; products in contact; ±0.6 kcal/mol)

From CCCN=C=S.CN

| product | barrier (kcal/mol) | reaction energy (kcal/mol) | kind |
|---|---|---|---|
| CCC/N=C(/S)NC | 29.2 | -2.4 | addition |
| CCC[NH2+]C.N#C[S-] | 59.8 | -7.5 | substitution at carbon |